[1,5] shift of a group, calculated barrier and reaction energy (gas phase, no zero-point energy; closed-shell steps only)

(barrier, reaction energy; kcal/mol)
CN1C=CN=C([SiH2]F)C1 | CC1([SiH2]F)CN=CC=N1 | 58.8 ± 0.7 | -3.6 ± 0.6
CCC1=NCC(N)(F)C=N1 | CCC1=NC=C(F)CN1N | 77.2 ± 2.1 | +27.9 ± 0.7
C/C=C(F)/N=C\CO | C=C/N=C(/F)C(C)O | 58.7 ± 0.6 | -6.5 ± 0.6
CC(=O)NC1CSCS1 | CC1=[NH+]C([S-])CSCO1 | 69.5 ± 0.7 | +46.6 ± 0.7
CC/C=C1\C=NSN1 | CCC1N/C1=C\N=S | 63.5 ± 0.6 | +44.9 ± 2.1
C=CC1=C(N)C(=O)[SiH2]O1 | C=CC(=O)/C(N)=C1/O[SiH2]1 | 54.4 ± 0.7 | +36.8 ± 0.6
CC[C@@H]1C=N/C(=C\F)[C@@H](C)O1 | CC/C=C/N=C1\[C@@H](C)O[C@@H]1F | 78.6 ± 2.1 | +12.1 ± 0.8
CC1C/C1=N\N=C/Cl | C/C=C1/CC(Cl)N=N1 | 42.7 ± 2.1 | -32.3 ± 0.6
C=CC(C)=C=N[SiH3] | C/C(C#N)=C/C[SiH3] | 34.3 ± 0.5 | -12.5 ± 0.5
BrC#CN=C1CC1 | C=C1CC(Br)=C=N1 | 45.8 ± 2.1 | +0.5 ± 2.1